Reactions found by calculation (gas phase, electronic energies; products apart; closed-shell steps only; from a machine-learned potential)

reactant: C=C1O[C@H](CO)[NH:1][C@@:2]1(C)[OH:3]
product: C=C(OC(CO)[NH2:1])[C:2](C)=[O:3]
bonds: broken N1–C2, O3–H4; formed N1–H4
barrier: 44.8 ± 0.7 kcal/mol
reaction energy: 7.0 ± 0.7 kcal/mol

reactant: C=C1O[C@@H](CO)[NH:1][C@:2]1(C)[OH:3]
product: C=C1OC(CO)[N:1]=[C:2]1C.[OH2:3]
bonds: broken N1–H4, C2–O3; formed O3–H4
barrier: 53.5 ± 0.7 kcal/mol
reaction energy: 3.6 ± 0.7 kcal/mol

reactant: C=C1[C@@](C)(O)[NH:3][C@H:2](CO)[O:1]1
product: C=C(C(C)(O)/[N:3]=[CH:2]/CO)[OH:1]
bonds: broken O1–C2, N3–H4; formed O1–H4
barrier: 54.2 ± 0.7 kcal/mol
reaction energy: 9.3 ± 0.7 kcal/mol

reactant: C[C@]1(O)C(=[CH2:1])[O:2][C@H:3](CO)[NH:4]1
product: CC(O)(C([CH3:1])=[O:2])/[N:4]=[CH:3]\CO
bonds: broken O2–C3, N4–H5; formed C1–H5
barrier: 57.1 ± 0.7 kcal/mol
reaction energy: 2.1 ± 0.7 kcal/mol

reactant: C=C1O[C@H](CO)[NH:1][C@:2]1(O)[CH3:3]
product: C=C(OC(CO)[NH2:1])[C:2](O)=[CH2:3]
bonds: broken N1–C2, C3–H4; formed N1–H4
barrier: 79.4 ± 0.7 kcal/mol
reaction energy: 21.8 ± 0.7 kcal/mol

* * *

reactant: C#CC[c:1]1cc(COC)n[nH:2]1
product: C#CC[CH:1]1C=C(COC)N=[N:2]1
bonds: broken N2–H3; formed C1–H3
barrier: 56.4 ± 0.8 kcal/mol
reaction energy: 27.5 ± 0.8 kcal/mol

reactant: COCc1c[c:1](C[C:3]#[CH:4])[nH:2]n1
product: COCC1=C[C:1]2(C[C:3]2=[CH2:4])[N:2]=N1
bonds: broken N2–H5; formed C1–C3, C4–H5
barrier: 73.9 ± 0.8 kcal/mol
reaction energy: 28.7 ± 0.8 kcal/mol

reactant: C#C[CH2:3][c:2]1[nH]nc(COC)[cH:1]1
product: C#C[C@@H:3]1[C@H:1]2C(COC)=NN[C@H:2]21
bonds: broken C3–H4; formed C1–C3, C2–H4
barrier: 79.8 ± 2.1 kcal/mol
reaction energy: 34.3 ± 0.8 kcal/mol